Easiest reactions found, calculated (gas phase, no zero-point energy; reactants and products apart)

**C1=CNSSC=1.C=C(Cl)N1C=C1**

| product | barrier (kJ/mol) | reaction energy (kJ/mol) |
|---|---|---|
| ClC1=NC=CC2=CNSSC2C1 | 36 ± 4 | -577 ± 4 |

---

**C#C[C@@H](CNC)[C@H](C)CC**

| product | barrier (kJ/mol) | reaction energy (kJ/mol) |
|---|---|---|
| C=C=CC(C)CC.C=NC | 203 ± 3 | 74 ± 3 |
| C=C1CC[C@@H](C)[C@@H]1CNC | 363 ± 3 | -123 ± 3 |
| C#C[C@@H](C)[C@H](C)CC.C=N | 373 ± 9 | 63 ± 3 |
| C#C.CCC(C)/C=C\NC | 444 ± 3 | 94 ± 3 |